Computed reactions and their energies (gas phase, no zero-point energy; products apart, ions in contact; machine-learned potential)

From C=C1CN(S)CP1O
1. CC1=P(=[OH+])CN([S-])C1; reaction energy 29.3 ± 2.1 kcal/mol
2. C=NCC(=C)P=[OH+].[SH-]; reaction energy 57.7 ± 2.1 kcal/mol
3. CC12CN(S)CP1O2; reaction energy 10.4 ± 0.6 kcal/mol
4. C=C1CN(S)C=P1.O; reaction energy 24.0 ± 0.6 kcal/mol
5. C=CCN(S)CP=O; reaction energy 21.3 ± 0.6 kcal/mol